Calculated reaction energies (gas phase, electronic energies; reactants and products apart; closed-shell steps only; ±0.5 kcal/mol)

Reactions of C=[N+]=[N-].O=CCBr

| product | reaction energy (kcal/mol) | kind |
|---|---|---|
| BrCC1CN=NO1 | -14 | [3+2] cycloaddition |
| BrCC1N=NCO1 | -26 | [3+2] cycloaddition |
| BrCC1CO1.N#N | -51 |  |
| C#[N+][N-]C(O)CBr | 7 | addition |
| C=NNC(=O)CBr | -36 | addition |

---

Reactions of CN(C)CBr

| product | reaction energy (kcal/mol) | kind |
|---|---|---|
| C=NC.CBr | 22 | loss of bromomethane |
| CCN(C)Br | 20 |  |

---

Reactions of N#COCOC1=C(N)CO1

| product | reaction energy (kcal/mol) | kind |
|---|---|---|
| C=C(N)C(=O)OCOC#N | -47 | ring opening |
| N#COCO[C]C1(N)CO1 | 51 | [1,2] shift of a group |
| C=O.NC1=C(N=C=O)OC1 | -8 | loss of formaldehyde |
| COC(=C=N)OCOC#N | 10 |  |

---

Reactions of BrCc1ccncc1

| product | reaction energy (kcal/mol) | kind |
|---|---|---|
| BrC[C@@]12[C@H]3[C@@H]1C=N[C@H]32 | 63 |  |
| BrC=C1C=CNC=C1 | 18 | [1,5] hydrogen shift |

---

Reactions of F.O=CCBr

| product | reaction energy (kcal/mol) | kind |
|---|---|---|
| OC(F)CBr | -13 | addition |
| Br.O=CCF | 9 |  |
| CBr.O=CF | -5 |  |
| O=C(F)CBr.[H][H] | 7 |  |

---

Reactions of NC/C=C/C(O)(S)C=O

| product | reaction energy (kcal/mol) | kind |
|---|---|---|
| NC/C=C/C(=O)C=O.S | 10 | loss of hydrogen sulfide |
| NC/C=C/C(=S)C=O.O | 8 | loss of water |
| NC/C=C/[C]S.O.[C-]#[O+] | 54 |  |

---

Reactions of C=NC(O)(CO)C(=O)O

| product | reaction energy (kcal/mol) | kind |
|---|---|---|
| C=[NH+]C(O)(CO)C(=O)[O-] | 13 | [1,4] hydrogen shift |
| C/N=C(\O)C(=O)O.C=O | 16 | loss of formaldehyde |
| C=NC(=O)CO.O.[C-]#[O+] | 22 |  |
| O=C(O)C1(O)COCN1 | -6 |  |
| C=NC1(O)COC1=O.O | 26 | loss of water |

---

Reactions of C=CC(C)C(C)(C)C(C)=S

| product | reaction energy (kcal/mol) | kind |
|---|---|---|
| C=CC=C.CC(C)=C(C)S | 21 | loss of butadiene |
| C/C=C/C.C=C(C)C(C)=S | 16 |  |
| C=CC(C)=C(C)C.CC=S | 21 |  |
| C#C.CCC(C)(C)C(C)=S | 37 | loss of acetylene |

---

Reactions of BC.[SiH3]CBr

| product | reaction energy (kcal/mol) | kind |
|---|---|---|
| B.C[SiH2]CBr | 1 |  |
| CBC([SiH3])Br.[H][H] | -3 |  |
| BC([SiH3])Br.C | -5 |  |

---

Reactions of C=N[C@]1([C@H](C)Br)CS1

| product | reaction energy (kcal/mol) | kind |
|---|---|---|
| C/N=C(\C=S)C(C)Br | 4 |  |
| C=N/C(=C/S)C(C)Br | 3 |  |
| Br.C=CC1(N=C)CS1 | 24 | loss of hydrogen bromide |
| C/N=C1/CS1.C=CBr | 34 |  |
| C#N.C=C(S)C(C)Br | 7 | loss of hydrogen cyanide |

---

Reactions of C=[N+]=[N-].CBr

| product | reaction energy (kcal/mol) | kind |
|---|---|---|
| N#N.[CH2-][Br+]C | 19 | substitution at carbon |
| Br.C=NN=C | -1 |  |
| CC[N+](=[N-])Br | -15 |  |
| N=NCCBr | -16 | addition |
| C=NNCBr | -18 | addition |
| C=NN(C)Br | 2 |  |

---

Reactions of CCC(=O)C1CC1(C)C

| product | reaction energy (kcal/mol) | kind |
|---|---|---|
| C=C(C)C/C=C(\O)CC | 7 |  |
| CC/C(O)=C/C=C(C)C | 3 |  |
| CC.CC1(C)CC1=C=O | 40 | loss of ethane |